Calculated reaction path (gas phase, electronic energies; ±0.8 kcal/mol)

C[C@H](NP)C1=NN[C@H](N)NC1 → C=C(N=N)C(C)NP.N=CN (retro-[4+2] cycloaddition)

25
reactant, positions in Å
C -0.184 0.804 2.549
C -0.422 -0.277 1.508
N 0.337 -1.508 1.761
P -0.262 -2.548 2.972
C -0.127 0.167 0.099
N 0.225 1.380 -0.106
N 0.569 1.760 -1.390
C 0.362 0.845 -2.517
N 0.049 1.527 -3.737
N -0.716 -0.067 -2.206
C -0.366 -0.821 -1.007
H 0.864 1.103 2.553
H -0.780 1.688 2.337
H -0.448 0.425 3.537
H -1.476 -0.575 1.541
H 1.332 -1.328 1.771
H 0.471 -2.184 4.136
H 0.568 -3.658 2.707
H 0.195 2.681 -1.561
H 1.309 0.309 -2.669
H -0.803 2.062 -3.628
H 0.799 2.143 -4.015
H -0.837 -0.687 -2.996
H 0.512 -1.467 -1.144
H -1.197 -1.468 -0.725

25
transition state, 43 kcal/mol above the reactant
C -0.245 1.187 1.842
C -0.359 -0.114 1.059
N -0.076 -1.301 1.882
P -1.199 -1.700 3.097
C 0.523 -0.146 -0.166
N 1.333 0.916 -0.411
N 1.929 0.892 -1.559
C -0.323 0.643 -2.822
N -1.111 1.358 -2.002
N -0.287 -0.656 -2.714
C 0.459 -1.213 -1.070
H 0.778 1.339 2.180
H -0.518 2.047 1.229
H -0.906 1.151 2.709
H -1.409 -0.239 0.756
H 0.905 -1.351 2.118
H -0.662 -1.121 4.282
H -0.705 -2.983 3.410
H 2.491 1.746 -1.583
H 0.208 1.192 -3.589
H -1.498 0.875 -1.208
H -0.899 2.329 -1.869
H 0.337 -1.046 -3.409
H 1.387 -1.450 -1.575
H -0.178 -2.047 -0.817

25
product, 25 kcal/mol relative to the reactant
C 0.541 1.625 2.626
C -0.135 0.663 1.648
N -0.322 -0.667 2.206
P -1.687 -0.903 3.200
C 0.622 0.586 0.343
N 0.840 1.868 -0.253
N 0.710 1.874 -1.494
C -0.365 -1.145 -3.977
N -0.998 -0.323 -3.094
N -0.852 -2.271 -4.335
C 1.143 -0.515 -0.200
H 1.539 1.261 2.875
H 0.637 2.622 2.202
H -0.046 1.685 3.541
H -1.135 1.049 1.423
H 0.549 -1.059 2.535
H -1.163 -0.800 4.518
H -1.675 -2.313 3.226
H 0.927 2.826 -1.805
H 0.567 -0.729 -4.362
H -1.758 -0.743 -2.583
H -0.436 0.349 -2.593
H -0.253 -2.699 -5.033
H 1.715 -0.452 -1.113
H 1.007 -1.477 0.268

Changing bonds at start, saddle and product (Å; atoms numbered as listed): N7–C8 1.47, 2.59, 4.05; N10–C11 1.46, 1.89, 4.92